Calculated relative energies of isomers, kcal/mol (gas phase, no zero-point energy; best shapes found; machine-learned potential, ±0.6 kcal/mol)

| isomer | energy |
|---|---|
| C[C@@H](F)S[C@H]1CNCC1(C)C | 0 |
| CC(F)CC(=S)C(C)(C)CN | 4 |
| C=C(SC(C)F)C(C)(C)CN | 10 |
| C=C(SC(F)CN)C(C)(C)C | 11 |

| isomer | energy |
|---|---|
| N#CC/N=C1/CSSC1=S | 0 |
| C=NC1=C(SC#N)SSC1 | 11 |
| N#CSC12CN=C1CSS2 | 18 |
| C=NC1(C(=S)SC#N)CS1 | 23 |
| C=N/C(C=S)=C(/S)SC#N | 29 |
| C=NC(C=S)C(=S)SC#N | 30 |

| isomer | energy |
|---|---|
| CC(=O)/C(N)=C\C=O | 0 |
| CC(=O)C(N)=C=CO | 22 |
| CC1(O)C(N)=C1C=O | 39 |
| CC1(O)OC=C=C1N | 46 |
| CC(=O)C([NH3+])=C=C[O-] | 47 |
| CC1(O)C(=N)/C1=C\O | 50 |

| isomer | energy |
|---|---|
| C/N=C(\Cl)CC(C)C | 0 |
| C=NC(C)(Cl)C(C)C | 4 |
| C/N=C/C(Cl)C(C)C | 7 |
| C/N=C(\CCl)C(C)C | 9 |
| C=NCC(Cl)C(C)C | 9 |
| CNCC(Cl)=C(C)C | 13 |
| CC(C)C1(Cl)CN1C | 23 |
| [CH2-]/[N+](C)=C(/Cl)C(C)C | 46 |